Loss of acetylene, calculated (electronic energies, gas phase; products apart; closed-shell steps only; from a machine-learned potential)

barrier, reaction energy in kJ/mol
C=CC(O)/C=C/F>>C#C.O/C=C/CF  310 ± 2  147 ± 2
C#CC(O)C=C>>C#C.C=C=CO  281 ± 1  153 ± 1
C=CC(O)C#CC>>C#C.CC=C=CO  289 ± 1  164 ± 1
C#CC(O)/C=C/CO>>C#C.O=C/C=C/CO  320 ± 1  47 ± 1
C=CC(C#N)SC#N>>C#C.N#CSC=C=N  343 ± 2  253 ± 2
C=CC(O)/C=C\Cl>>C#C.O/C=C/CCl  299 ± 2  146 ± 2